Loss of methane, calculated barrier and reaction energy (electronic energies, gas phase; products apart; closed-shell steps only)

barrier, reaction energy in kcal/mol
C[C@H]1POC[C@@]1(C)Cl | C.CC1(Cl)C=POC1 | 90.2 ± 2.1 | 13.7 ± 0.6
C=CCC(C)(C)N | C.C=CCC(C)=N | 86.5 ± 2.1 | 13.9 ± 0.5
CC(Br)/N=C(\N)CN=C=O | C.N=C(CN=C=O)/N=C/Br | 73.0 ± 0.7 | 28.3 ± 0.7
C=CC1=P(C)=C1 | C.C=C=C1C=P1 | 83.6 ± 0.4 | 37.6 ± 0.4
CC1CNC=C1O | C.OC1=CCN=C1 | 77.7 ± 0.5 | 6.8 ± 0.5
CC(Br)/N=C(\N)CN=C=O | C.N=C(CN=C=O)/N=C\Br | 74.7 ± 0.7 | 25.8 ± 0.7
CC(C)/C(CS)=C(/N)O | C.C/C=C(\CS)C(N)=O | 55.7 ± 0.6 | -3.7 ± 0.6
CCC1=N[Si](C)(C)NC1 | C.CCC1=N[Si](C)=NC1 | 86.4 ± 0.6 | 53.4 ± 0.6
CC1=C(C(C)F)CCC1 | C.C=C1CCC/C1=C\F | 83.4 ± 0.6 | 25.2 ± 0.6
CC(C)(CN)C1(C)CC1 | C.CC(C)(CN)C1=CC1 | 102.8 ± 2.1 | 41.4 ± 0.6